Lowest calculated barriers found (gas phase, no zero-point energy; products in contact; ±1.2 kJ/mol)

**N#[N+]C[SiH3]**
  C[SiH2+].N#N   barrier 120 kJ/mol; ΔE = -80 kJ/mol  (loss of nitrogen)
  N=[N+]1C[SiH2]1   barrier 256 kJ/mol; ΔE = +119 kJ/mol
  C=[N+]=N[SiH3]   barrier 260 kJ/mol; ΔE = +72 kJ/mol  ([1,3] shift of a group)
  N#[N+]C=[SiH2].[H][H]   barrier 269 kJ/mol; ΔE = +172 kJ/mol  (loss of hydrogen)

---

**N#[N+]CCC(=O)O**
  N#N.OC1=[O+]CC1   barrier 105 kJ/mol; ΔE = -50 kJ/mol  (loss of nitrogen)

---

**CC[N+]#N**
  N#N.[CH2+]C   barrier 45 kJ/mol; ΔE = +41 kJ/mol  (dissociation)
  C=C[N+]#N.[H][H]   barrier 378 kJ/mol; ΔE = +184 kJ/mol  (loss of hydrogen)
  C=[N+]=NC   barrier 386 kJ/mol; ΔE = +144 kJ/mol  ([1,3] shift of a group)